Calculated reactions (electronic energies, gas phase; reactants and products apart; closed-shell steps only; from a machine-learned potential)

reactant: C[C@@H]1[C@@H:1]2[CH2:2][NH:3]N=C[C@:4]12F
product: CC([CH:1]=[CH2:2])/[C:4](F)=C\N=[NH:3]
bonds: broken C1–C4, C2–N3
barrier: 171 ± 3 kJ/mol
reaction energy: 47 ± 3 kJ/mol

reactant: C[C@@H]1[C@H]2[C@]1(F)C=[N:3][NH:2][CH2:1]2
product: C[C@@H]1[C@H]([CH:1]=[NH:2])[C@]1(F)C=[NH:3]
bonds: broken C1–H4, N2–N3; formed N3–H4
barrier: 272 ± 9 kJ/mol
reaction energy: -12 ± 3 kJ/mol

reactant: C[C@@H]1[C@H]2[C@]1(F)C=N[NH:2][CH2:1]2
product: C[C@@H]1[C@H]([CH3:1])[C@]1(F)[CH-][N+]#[N:2]
bonds: broken C1–N2, N2–H3; formed C1–H3
barrier: 303 ± 3 kJ/mol
reaction energy: 53 ± 3 kJ/mol

reactant: ClCC1=C[NH:1][CH2:2]1
product: ClCC(C=[NH:1])=[CH2:2]
bonds: broken N1–C2
barrier: 124 ± 2 kJ/mol
reaction energy: -80 ± 2 kJ/mol

reactant: C1N[CH:3]=C1[CH2:2][Cl:1]
product: C1N[CH:3]([Cl:1])C1=[CH2:2]
bonds: broken Cl1–C2; formed Cl1–C3
barrier: 126 ± 2 kJ/mol
reaction energy: -17 ± 2 kJ/mol

reactant: ClC[C:1]1=CN[CH2:2]1
product: ClC[CH:1]1C=[NH+][CH-:2]1
bonds: broken C2–H3; formed C1–H3
barrier: 235 ± 2 kJ/mol
reaction energy: 137 ± 2 kJ/mol

reactant: ClCC1=C[NH:1][CH2:2]1
product: ClCC1=C[N:1]=[CH:2]1.[H:3][H:4]
bonds: broken N1–H3, C2–H4; formed H3–H4
barrier: 365 ± 2 kJ/mol
reaction energy: 261 ± 2 kJ/mol

reactant: CN[CH:1]([NH:2]N)[O:3]C
product: CN/[CH:1]=[N:2]/N.C[OH:3]
bonds: broken C1–O3, N2–H4; formed O3–H4
barrier: 196 ± 2 kJ/mol
reaction energy: 36 ± 2 kJ/mol

reactant: CO[CH:2]([NH:1]C)[NH:3]N
product: CO/[CH:2]=[N:3]/N.C[NH2:1]
bonds: broken N1–C2, N3–H4; formed N1–H4
barrier: 223 ± 2 kJ/mol
reaction energy: 50 ± 2 kJ/mol

reactant: CN[CH:1]([NH:2]N)[O:3][CH3:4]
product: CN[CH:1]=[O:3].N[NH:2][CH3:4]
bonds: broken C1–N2, O3–C4; formed N2–C4
barrier: 299 ± 2 kJ/mol
reaction energy: -21 ± 2 kJ/mol

reactant: CN[CH:1](NN)[O:2][CH3:3]
product: CN[C:1](NN)=[O:2].[CH4:3]
bonds: broken C1–H4, O2–C3; formed C3–H4
barrier: 423 ± 2 kJ/mol
reaction energy: -110 ± 2 kJ/mol

reactant: C[C@@H]1OC2=C([C@H]1CN)[CH2:1][O:2]2
product: C[C@@H]1OC(=[O:2])C(=[CH2:1])[C@H]1CN
bonds: broken C1–O2
barrier: 62 ± 3 kJ/mol
reaction energy: -270 ± 3 kJ/mol

reactant: C[C@H:1]1[C@H](CN)[C:3]2=C(OC2)[O:2]1
product: C[C@H:1]1[C@H](CN)[C@@:3]12COC2=[O:2]
bonds: broken C1–O2; formed C1–C3
barrier: 127 ± 9 kJ/mol
reaction energy: -169 ± 3 kJ/mol

reactant: C[C@@H]1O[C:1]2=C(CO2)[C@H:2]1[CH2:3][NH2:4]
product: C[C@@H]1O[C@@H:1]2OCC2=[CH:2]1.[CH2:3]=[NH:4]
bonds: broken C2–C3, N4–H5; formed C1–H5
barrier: 283 ± 3 kJ/mol
reaction energy: 68 ± 3 kJ/mol

reactant: C[CH2:1][CH:2](C(=N)CS)[Cl:3]
product: C/[CH:1]=[CH:2]/C(=N)CS.[ClH:3]
bonds: broken C1–H4, C2–Cl3; formed Cl3–H4
barrier: 231 ± 2 kJ/mol
reaction energy: 64 ± 2 kJ/mol

reactant: CCC(Cl)[C:1](C[SH:3])=[NH:2]
product: CC[C@@H](Cl)[C@@:1]1([NH2:2])C[S:3]1
bonds: broken S3–H4; formed C1–S3, N2–H4
barrier: 242 ± 2 kJ/mol
reaction energy: 0 ± 2 kJ/mol

reactant: CC[CH:1](Cl)C(CS)=[NH:2]
product: CC/[C:1](Cl)=C(/CS)[NH2:2]
bonds: broken C1–H3; formed N2–H3
barrier: 276 ± 2 kJ/mol
reaction energy: 8 ± 2 kJ/mol

reactant: CCC(Cl)[C:1](=N)[CH2:2][SH:3]
product: CCC(Cl)[CH:1]=N.[CH2:2]=[S:3]
bonds: broken C1–C2, S3–H4; formed C1–H4
barrier: 296 ± 9 kJ/mol
reaction energy: 129 ± 2 kJ/mol

reactant: CCC(Cl)[C:1](=[NH:2])[CH2:3]S
product: CCC(Cl)[C:1]#[N:2].S[CH3:3]
bonds: broken C1–C3, N2–H4; formed C3–H4
barrier: 414 ± 2 kJ/mol
reaction energy: 47 ± 2 kJ/mol

reactant: CC[CH:1](Cl)[C:2](CS)=[NH:3]
product: CC[CH2:1]Cl.SC[C:2]#[N:3]
bonds: broken C1–C2, N3–H4; formed C1–H4
barrier: 446 ± 9 kJ/mol
reaction energy: 44 ± 2 kJ/mol

reactant: CCO[CH:1]([CH3:2])[F:3]
product: CCO[CH:1]=[CH2:2].[FH:3]
bonds: broken C1–F3, C2–H4; formed F3–H4
barrier: 223 ± 2 kJ/mol
reaction energy: 86 ± 2 kJ/mol

reactant: CC(F)[O:3][CH2:2][CH3:1]
product: CC(F)[OH:3].[CH2:1]=[CH2:2]
bonds: broken C1–H4, C2–O3; formed O3–H4
barrier: 293 ± 2 kJ/mol
reaction energy: 77 ± 2 kJ/mol

reactant: CC[O:1][CH:2](F)[CH3:3]
product: CC[OH:1].F[CH:2]=[CH2:3]
bonds: broken O1–C2, C3–H4; formed O1–H4
barrier: 327 ± 2 kJ/mol
reaction energy: 121 ± 2 kJ/mol

reactant: C[CH2:1][O:2][CH:3](C)[F:4]
product: C[CH2:1][F:4].C[CH:3]=[O:2]
bonds: broken C1–O2, C3–F4; formed C1–F4
barrier: 329 ± 2 kJ/mol
reaction energy: 61 ± 2 kJ/mol

reactant: C[CH2:1]O[CH:2](C)[F:3]
product: C[C@@H:1]1O[C@@H:2]1C.[FH:3]
bonds: broken C1–H4, C2–F3; formed C1–C2, F3–H4
barrier: 353 ± 2 kJ/mol
reaction energy: 97 ± 2 kJ/mol

reactant: CC(CCBr)/C(=[N:1]\C)[OH:2]
product: CC(CCBr)C([NH:1]C)=[O:2]
bonds: broken O2–H3; formed N1–H3
barrier: 136 ± 3 kJ/mol
reaction energy: -63 ± 3 kJ/mol

reactant: CC(=O)[C@@:1]12C[C@:2]1(C)[C@@H:3](C)[O:4]2
product: CC(=O)[C:1](C/[C:2](C)=[CH:3]/C)=[O:4]
bonds: broken C1–C2, C3–O4
barrier: 178 ± 2 kJ/mol
reaction energy: -102 ± 2 kJ/mol

reactant: CC(=O)[C@@:1]12C[C@:2]1(C)[C@@H:3](C)[O:4]2
product: CC(=O)[C:1]1=[C:2](C)C1.C[CH:3]=[O:4]
bonds: broken C1–O4, C2–C3
barrier: 330 ± 2 kJ/mol
reaction energy: 121 ± 2 kJ/mol

reactant: C[C@@H]1C[C@@](S)([PH:1][CH2:2][Cl:3])NO1
product: C[C@@H]1C[C@@](S)([P:1]=[CH2:2])NO1.[ClH:3]
bonds: broken P1–H4, C2–Cl3; formed Cl3–H4
barrier: 240 ± 3 kJ/mol
reaction energy: 75 ± 3 kJ/mol

reactant: C[C@@H]1C[C@:1](PCCl)([SH:2])[NH:3]O1
product: CC(C[C:1](PCCl)=[S:2])O[NH2:3]
bonds: broken C1–N3, S2–H4; formed N3–H4
barrier: 326 ± 3 kJ/mol
reaction energy: 31 ± 3 kJ/mol

reactant: C/C(=[CH:1]/C)[CH2:2][CH2:3][SiH3:4]
product: CC([CH2:1]C)=[CH2:2].[CH2:3]=[SiH2:4]
bonds: broken C2–C3, Si4–H5; formed C1–H5
barrier: 264 ± 2 kJ/mol
reaction energy: 174 ± 2 kJ/mol

reactant: C/[CH:1]=[C:2](/C)CC[SiH3:3]
product: C[CH2:1][C:2]1(C)CC[SiH2:3]1
bonds: broken Si3–H4; formed C1–H4, C2–Si3
barrier: 290 ± 2 kJ/mol
reaction energy: -11 ± 2 kJ/mol

reactant: C/C(=C/[CH3:1])[CH2:2][CH2:3][SiH3]
product: CC(C=[CH2:1])=[CH2:2].[SiH3][CH3:3]
bonds: broken C1–H4, C2–C3; formed C3–H4
barrier: 315 ± 9 kJ/mol
reaction energy: 74 ± 2 kJ/mol

reactant: C/[CH:1]=[C:2](/C)CC[SiH3:3]
product: C[C@H:1]1[C@@H:2](C)CC[SiH2:3]1
bonds: broken Si3–H4; formed C1–Si3, C2–H4
barrier: 394 ± 2 kJ/mol
reaction energy: -80 ± 2 kJ/mol

reactant: CCC(NS)[OH:1].SC[SiH2:2]Cl
product: CC[C@H](NS)[O:1][Si@H:2](Cl)CS.[H:3][H:4]
bonds: broken O1–H3, Si2–H4; formed O1–Si2, H3–H4
barrier: 148 ± 3 kJ/mol
reaction energy: -89 ± 3 kJ/mol

reactant: CCC(O)[NH:1][SH:2].SC[SiH2:3]Cl
product: CC[C@@H](O)[NH:1][Si@H:3](Cl)CS.[SH2:2]
bonds: broken N1–S2, Si3–H4; formed N1–Si3, S2–H4
barrier: 197 ± 3 kJ/mol
reaction energy: -160 ± 3 kJ/mol

reactant: C[C@]1(F)N[CH2:1][S:2][Si@H]1O
product: C[C@](F)([NH+]=[CH2:1])[Si@H](O)[S-:2]
bonds: broken C1–S2
barrier: 142 ± 2 kJ/mol
reaction energy: 100 ± 2 kJ/mol

reactant: O[Si@@H]1SC[NH:3][C@@:2]1(F)[CH3:1]
product: O[SiH]1SC[N:3]=[C:2]1F.[CH4:1]
bonds: broken C1–C2, N3–H4; formed C1–H4
barrier: 434 ± 2 kJ/mol
reaction energy: 47 ± 2 kJ/mol